Easiest reactions found, calculated (electronic energies, gas phase; products apart; closed-shell steps only; machine-learned potential)

reaction, barrier, reaction energy (eV)
CC1(CBr)C=CCO1>>CBr.Cc1ccco1  2.87 ± 0.03  +0.16 ± 0.02
CC1(CBr)C=CCO1>>CC(/C=C\CO)=C\Br  2.90 ± 0.02  +0.63 ± 0.02
CC1(CBr)C=CCO1>>C=C(/C=C\CO)CBr  3.01 ± 0.02  +0.62 ± 0.02
CC1(CBr)C=CCO1>>C/C(=C/CC=O)CBr  3.12 ± 0.09  +0.05 ± 0.02
CC1(CBr)C=CCO1>>BrCc1ccco1.C  3.20 ± 0.03  +0.09 ± 0.02
CC1(CBr)C=CCO1>>C[C@]12OCC[C@H]1[C@@H]2Br  3.36 ± 0.02  +0.48 ± 0.02
CC1(CBr)C=CCO1>>C/C(=C\C1CO1)CBr  3.38 ± 0.09  +0.98 ± 0.02